Calculated reactions (gas phase, electronic energies; relative to separate molecules; closed-shell steps only; machine-learned potential)

{
  "reactant": "C#N.O=Cc1ccccc1",
  "reactions_kj_mol": [
    {
      "product": "O=CC1=C[C@@H]2C=C[C@H]1C=N2",
      "barrier": 182,
      "error": 3,
      "type": "[4+2] cycloaddition"
    },
    {
      "product": "O=CC1=C[C@@H]2C=C[C@H]1N=C2",
      "barrier": 187,
      "error": 3,
      "type": "[4+2] cycloaddition"
    },
    {
      "product": "N#CC1C=CC=C/C1=C/O",
      "barrier": 194,
      "error": 3,
      "type": "addition"
    },
    {
      "product": "O=C[C@]12C=C[C@H](C=C1)C=N2",
      "barrier": 199,
      "error": 3,
      "type": "[4+2] cycloaddition"
    },
    {
      "product": "O=C[C@]12C=C[C@H](C=C1)N=C2",
      "barrier": 199,
      "error": 3,
      "type": "[4+2] cycloaddition"
    },
    {
      "product": "N#CC1(C=O)C=CCC=C1",
      "barrier": 252,
      "error": 3,
      "type": "addition"
    },
    {
      "product": "C=NC1C=CC=CC1=C=O",
      "barrier": 261,
      "error": 3,
      "type": "addition"
    }
  ]
}

---

{
  "reactant": "CS.OCc1ccco1",
  "reactions_kj_mol": [
    {
      "product": "CSC1(CO)C=CCO1",
      "barrier": 153,
      "error": 3,
      "type": "addition"
    },
    {
      "product": "CS[C@@H]1C=CO[C@H]1CO",
      "barrier": 192,
      "error": 3,
      "type": "addition"
    },
    {
      "product": "CSC1C=C(CO)OC1",
      "barrier": 203,
      "error": 9,
      "type": "addition"
    },
    {
      "product": "CSC1(CO)CC=CO1",
      "barrier": 206,
      "error": 3,
      "type": "addition"
    },
    {
      "product": "CSC1CC=C(CO)O1",
      "barrier": 209,
      "error": 3,
      "type": "addition"
    },
    {
      "product": "OCC1(CS)C=CCO1",
      "barrier": 262,
      "error": 3,
      "type": "addition"
    }
  ]
}

---

{
  "reactant": "NN1CSPN1OBr",
  "reactions_kj_mol": [
    {
      "product": "Br.NN1CSP=[N+]1[O-]",
      "barrier": 169,
      "error": 3,
      "type": "loss of hydrogen bromide"
    }
  ]
}